Lowest calculated barriers found (gas phase, electronic energies; products apart, ions in contact; closed-shell steps only)

**OCOC1(Cl)CN1**

| product | barrier (kcal/mol) | reaction energy (kcal/mol) |
|---|---|---|
| Cl.OCOC1=NC1 | 35.7 ± 0.5 | +23.4 ± 0.5 |
| C=O.NCC(=O)Cl | 41.5 ± 0.5 | -12.5 ± 0.5 |
| C=O.OC1(Cl)CN1 | 53.0 ± 0.5 | +17.6 ± 0.5 |
| N=C(CCl)OCO | 53.8 ± 0.5 | -24.9 ± 0.5 |
| OCOC1=C[NH2+]1.[Cl-] | 62.3 ± 0.5 | +47.3 ± 0.5 |
| C/N=C(\Cl)OCO | 64.8 ± 0.5 | -17.8 ± 0.5 |
| ClC1=NC1.OCO | 69.7 ± 0.5 | +27.2 ± 0.5 |
| C=NC(Cl)OCO | 84.5 ± 2.1 | -8.1 ± 0.5 |

* * *

**C#CC1(C)COCP1C**

| product | barrier (kcal/mol) | reaction energy (kcal/mol) |
|---|---|---|
| C=C=C(C)COCP=C | 42.3 ± 0.7 | +24.0 ± 0.6 |
| C#CC(C)=P(=C)C.C=O | 86.7 ± 2.1 | +55.9 ± 0.6 |

* * *

**COc1ccc(C[SiH2]c2ccco2)cc1**

| product | barrier (kcal/mol) | reaction energy (kcal/mol) |
|---|---|---|
| COc1ccc(C[SiH]2C=CC=CO2)cc1 | 79.6 ± 1.1 | -28.4 ± 1.1 |

* * *

**FC(F)(F)C[SiH2]C(F)(F)F**

| product | barrier (kcal/mol) | reaction energy (kcal/mol) |
|---|---|---|
| C=C(F)F.F[SiH2]C(F)(F)F | 35.6 ± 0.7 | +0.8 ± 0.7 |
| F.FC(F)=C[SiH2]C(F)(F)F | 69.4 ± 0.7 | +28.2 ± 0.7 |
| F.FC(F)=[SiH]CC(F)(F)F | 77.3 ± 0.7 | +48.9 ± 0.7 |
| FC(F)(F)/C=[SiH]\C(F)(F)F.[H][H] | 91.9 ± 0.7 | +62.2 ± 0.7 |
| FCC(F)(F)[SiH2]C(F)(F)F | 106.3 ± 0.7 | +26.4 ± 0.7 |

* * *

**[SiH3]CC1CO1**

| product | barrier (kcal/mol) | reaction energy (kcal/mol) |
|---|---|---|
| C=CCO[SiH3] | 29.9 ± 0.4 | -30.7 ± 0.3 |
| OC/C=C\[SiH3] | 58.2 ± 0.3 | -8.7 ± 0.3 |
| O=CCC[SiH3] | 58.5 ± 2.0 | -21.7 ± 0.3 |
| OC/C=C/[SiH3] | 59.2 ± 0.4 | -10.3 ± 0.3 |
| OCC1C[SiH2]1 | 60.2 ± 0.4 | -1.5 ± 0.3 |
| CC(=O)C[SiH3] | 62.1 ± 2.0 | -30.4 ± 0.3 |
| C=C[SiH3].C=O | 77.7 ± 0.4 | +10.3 ± 0.3 |

* * *

**NCC1=C(O)C(Cl)O[C]1**

| product | barrier (kcal/mol) | reaction energy (kcal/mol) |
|---|---|---|
| NCC(=C=O)/C(O)=C/Cl | 14.4 ± 0.6 | -38.5 ± 0.6 |
| OC1=C2CN[C@@H]2O[C@@H]1Cl | 36.3 ± 0.6 | -16.0 ± 0.6 |
| NCc1c(O)coc1Cl | 61.1 ± 2.1 | -51.6 ± 0.6 |
| NCC1=C(O)[C@@]2(Cl)O[C@@H]12 | 72.3 ± 0.6 | +10.5 ± 0.6 |
| NCC#CC(O)Cl.[C-]#[O+] | 82.3 ± 0.6 | -18.0 ± 0.6 |

* * *

**C=CC(OC)OC**

| product | barrier (kcal/mol) | reaction energy (kcal/mol) |
|---|---|---|
| C/C=C\OC.C=O | 48.5 ± 0.3 | +12.8 ± 0.3 |
| C=C=COC.CO | 78.0 ± 0.3 | +33.7 ± 0.3 |
| C=CC=O.COC | 78.9 ± 0.3 | +9.2 ± 0.3 |
| CC=C(OC)OC | 87.2 ± 0.3 | -3.5 ± 0.3 |
| C.C=CC=O.C=O | 92.7 ± 0.4 | +12.9 ± 0.3 |

* * *

**C=C(C)C[SiH2]S(C)=O**

| product | barrier (kcal/mol) | reaction energy (kcal/mol) |
|---|---|---|
| C=C(C)C[SiH-][S+](C)O | 36.5 ± 0.6 | +22.6 ± 0.6 |
| C=C(C)C[SiH2][S+]([CH2-])O | 46.6 ± 0.6 | +22.1 ± 0.6 |
| C=C([CH2-])C[SiH2][S+](C)O | 49.7 ± 0.6 | +43.9 ± 0.7 |
| CC1(C)C[SiH2]S(=O)C1 | 67.3 ± 0.6 | -16.4 ± 0.6 |
| C=S.CC1CO[SiH2]C1 | 74.5 ± 0.6 | -21.2 ± 0.6 |